Calculated reaction path (gas phase, no zero-point energy; ±0.7 kcal/mol)

C[C@@H]1CO[C@@]2(C)NC[C@@H]1O2 → CC1=NC[C@@H]([C@H](C)CO)O1

23
reactant, positions in Å
C 2.424 -1.198 0.462
C 1.347 -0.248 -0.039
C 0.914 0.697 1.080
O -0.262 1.424 0.753
C -1.276 0.599 0.170
C -2.592 0.966 0.792
N -1.259 0.744 -1.288
C -0.500 -0.409 -1.801
C 0.092 -0.998 -0.530
O -0.981 -0.750 0.396
H 2.028 -1.833 1.256
H 2.781 -1.844 -0.341
H 3.280 -0.654 0.860
H 1.746 0.349 -0.862
H 0.747 0.116 1.990
H 1.682 1.440 1.280
H -2.779 2.024 0.626
H -2.559 0.773 1.861
H -3.384 0.384 0.329
H -0.793 1.613 -1.509
H 0.253 -0.110 -2.527
H -1.179 -1.122 -2.269
H 0.243 -2.075 -0.567

23
transition state, 44.5 kcal/mol above the reactant
C 2.343 -1.171 0.565
C 1.365 -0.228 -0.125
C 0.983 0.916 0.841
O -0.094 1.702 0.450
C -1.569 0.270 0.011
C -2.637 0.755 0.907
N -1.380 0.703 -1.258
C -0.516 -0.330 -1.859
C 0.135 -0.979 -0.649
O -0.954 -0.851 0.337
H 1.859 -1.676 1.401
H 2.717 -1.931 -0.122
H 3.198 -0.621 0.956
H 1.854 0.215 -0.998
H 0.747 0.449 1.810
H 1.884 1.520 0.996
H -2.836 1.797 0.686
H -2.342 0.637 1.944
H -3.539 0.170 0.715
H -0.642 1.513 -0.786
H 0.208 0.116 -2.535
H -1.128 -1.042 -2.413
H 0.315 -2.045 -0.757

23
product, -3.2 kcal/mol relative to the reactant
C 2.048 -1.218 0.813
C 1.428 -0.229 -0.168
C 1.171 1.094 0.555
O 0.818 2.180 -0.279
C -1.727 -0.005 -0.037
C -2.751 0.183 1.020
N -1.605 0.676 -1.107
C -0.513 0.033 -1.859
C 0.190 -0.841 -0.818
O -0.848 -1.017 0.184
H 1.363 -1.421 1.636
H 2.273 -2.165 0.324
H 2.974 -0.824 1.230
H 2.135 -0.028 -0.979
H 0.420 0.940 1.338
H 2.094 1.386 1.054
H -3.396 1.014 0.760
H -2.268 0.370 1.978
H -3.342 -0.726 1.118
H -0.120 2.110 -0.485
H 0.150 0.774 -2.297
H -0.952 -0.562 -2.662
H 0.432 -1.833 -1.195

Changing bonds at start, saddle and product (Å; atoms numbered as listed): O4–C5 1.43, 2.10, 3.36; N7–H20 1.01, 1.19, 2.16; O4–H20 2.33, 1.37, 0.96